Calculated reactions (gas phase, no zero-point energy; relative to separate molecules; closed-shell steps only; from a machine-learned potential, ±0.6 kcal/mol)

reactant: C1CP1C[OH:1].CC(C)[CH:2]=[C:3]=N
product: CC(C)[CH:2]([O:1]CP1CC1)[CH:3]=N
bonds: broken O1-H4; formed O1-C2, H4-C3
barrier: 63.5 kcal/mol

---

reactant: CC(C)C(C([CH3:1])=[S:2])=[C:3]=O
product: CC(C)/C(=C1/[CH2:1][S:2]1)[CH:3]=O
bonds: broken C1-H4; formed C1-S2, C3-H4
barrier: 45.6 kcal/mol

reactant: CC(C)C(=C=O)C([CH3:1])=[S:2]
product: CC(C)C(=C=O)C(=[CH2:1])[SH:2]
bonds: broken C1-H3; formed S2-H3
barrier: 58.6 kcal/mol

reactant: CC(C(=[C:2]=O)[CH:3](C)C)=[S:1]
product: CC1=C([CH:2]=O)[C:3](C)(C)[S:1]1
bonds: broken C3-H4; formed S1-C3, C2-H4
barrier: 62.4 kcal/mol

reactant: CC(=[S:1])[C:2](=C=O)[CH:3](C)[CH3:4]
product: CC([SH:1])=[C:2]=C=O.C[CH:3]=[CH2:4]
bonds: broken C2-C3, C4-H5; formed S1-H5
barrier: 63.7 kcal/mol

reactant: CC(C)C(C([CH3:1])=[S:2])=[C:3]=O
product: CC(C)C1=C([SH:2])[CH2:1][C:3]1=O
bonds: broken C1-H4; formed C1-C3, S2-H4
barrier: 69.2 kcal/mol

reactant: CC(=S)[C:1](=C=[O:2])[CH:3](C)[CH3:4]
product: CC(=S)[C:1]#C[OH:2].C[CH:3]=[CH2:4]
bonds: broken C1-C3, C4-H5; formed O2-H5
barrier: 70.0 kcal/mol

---

reactant: CC(C)=[C:3](/[N:2]=C(/C)[NH2:1])[SiH2:4]N
product: CC(=[NH:1])[N:2]([CH:3]=C(C)C)[SiH2:4]N
bonds: broken N1-H5, C3-Si4; formed N2-Si4, C3-H5
barrier: 49.6 kcal/mol

reactant: CC(C)=C(/N=[C:1](/C)[NH2:2])[SiH2:3]N
product: CC(C)=C(/N=[CH:1]/C)[SiH:3](N)[NH2:2]
bonds: broken C1-N2, Si3-H4; formed C1-H4, N2-Si3
barrier: 55.8 kcal/mol

reactant: C/[C:1](N)=N/C([SiH2]N)=[C:2](C)C
product: C[C:1]1(N)N=C([SiH2]N)[C:2]1(C)C
bonds: formed C1-C2
barrier: 57.1 kcal/mol

---

reactant: CCC[CH:1](C)[O:2][N:3]=O
product: CCC[C:1](C)=[O:2].O=[NH:3]
bonds: broken C1-H4, O2-N3; formed N3-H4
barrier: 40.3 kcal/mol

reactant: CC[CH2:2][CH:1](C)[O:3]N=[O:4]
product: CC/[CH:2]=[CH:1]/C.N(=[O:3])[OH:4]
bonds: broken C1-O3, C2-H5; formed O4-H5
barrier: 53.8 kcal/mol

reactant: CCC[CH:2]([CH3:1])[O:3]N=[O:4]
product: CCC[CH:2]=[CH2:1].N(=[O:3])[OH:4]
bonds: broken C1-H5, C2-O3; formed O4-H5
barrier: 55.2 kcal/mol

reactant: CC[CH2:2][CH:1](C)[O:3]N=[O:4]
product: CC/[CH:2]=[CH:1]\C.N(=[O:3])[OH:4]
bonds: broken C1-O3, C2-H5; formed O4-H5
barrier: 55.4 kcal/mol

reactant: CCC[CH:2]([CH3:1])[O:3][N:4]=O
product: CCC[CH:2]=[O:3].O=[N:4][CH3:1]
bonds: broken C1-C2, O3-N4; formed C1-N4
barrier: 67.3 kcal/mol

reactant: CC(CC[CH3:3])[O:1][N:2]=O
product: CC1CC[CH2:3][O:1]1.O=[NH:2]
bonds: broken O1-N2, C3-H4; formed O1-C3, N2-H4
barrier: 83.6 kcal/mol